Loss of methanethiol, calculated reaction energy (electronic energies, gas phase; products apart; closed-shell steps only; ±0.6 kcal/mol)

(reaction energy; kcal/mol)
- CS[C@@]1(O)[C@H](C)[C@H]1O → C/C=C(\O)C=O.CS: -5.8
- CSC(C)(O)SNN → CC(=O)SNN.CS: +3.8
- CSC(O)(CO)CBr → CS.O=C(CO)CBr: +14.7
- CS[C@@]1(O)[C@H](C)[C@H]1O → CS.C[C@H]1C(=O)[C@@H]1O: +30.1
- CCC[C@@](C)(SC)[C@@H](N)O → CCCC(C)(N)C=O.CS: +18.1
- CSC(C)(O)SNN → C=C(O)SNN.CS: +25.6
- CS[C@@H](CC(C)C)[C@H]1ON1C → CC(C)/C=C/C1ON1C.CS: +21.3
- CSC(O)(CO)CBr → CS.O/C=C(\O)CBr: +19.3
- CCC[C@@](C)(SC)[C@@H](N)O → CCC/C(C)=C(\N)O.CS: +20.4
- CSC[C@@H](S)[C@@H](Br)SC → C=C(S)C(Br)SC.CS: +22.6
- C=CC/N=C\SC → C1=CCN=C1.CS: +0.2
- C=NNC(=N)CS → C=NN=C=N.CS: +28.6